[R]CSSCCC#N: computed barriers for 6 substituents R (gas phase, electronic energies; closed-shell steps only; lowest routes found; from a machine-learned potential)

R = cyclobutyl: N#CCCSSCC1CCC1 → N#CCCS.S=CC1CCC1

barrier, kJ/mol
CC(=O)CSSCCC#N → CC(=O)C=S.N#CCCS: 254 ± 3
N#CCCSSCC#N → N#CC=S.N#CCCS: 270 ± 3
C=CCCSSCCC#N → C=CCC=S.N#CCCS: 292 ± 9
N#CCCSSCCl → N#CCCS.S=CCl: 304 ± 2
CSSCCC#N → C=S.N#CCCS: 306 ± 2
N#CCCSSCC1CCC1 → N#CCCS.S=CC1CCC1: 308 ± 3